Calculated reactions, lowest barriers found (gas phase, no zero-point energy; products apart; machine-learned potential)

**CC(=O)CC(=S)S(C)(=O)=O**
* C/C(O)=C/C(=S)S(C)(=O)=O, activation energy 43.5 ± 0.7 kcal/mol; reaction energy -5.5 ± 0.7 kcal/mol
* C=S1(=O)OC(C)(O)CC1=S, activation energy 50.4 ± 0.7 kcal/mol; reaction energy 42.8 ± 0.7 kcal/mol
* C=S(=O)(O)C(=S)CC(C)=O, activation energy 64.7 ± 0.7 kcal/mol; reaction energy 45.2 ± 0.7 kcal/mol
* CS(=O)(O)=C1CC(=O)CS1, activation energy 74.0 ± 0.7 kcal/mol; reaction energy 29.7 ± 0.7 kcal/mol

**C[C@@H](S)[C@@](C)(P)C#CP**
* CC(P)=C=CP.CC=S, activation energy 45.2 ± 0.6 kcal/mol; reaction energy 22.9 ± 0.6 kcal/mol
* C[C@@H](S)[C@@](C)(P)C=C=P, activation energy 58.0 ± 0.6 kcal/mol; reaction energy -1.4 ± 0.6 kcal/mol
* C[C@H]1SC=C(P)[C@]1(C)P, activation energy 59.6 ± 0.6 kcal/mol; reaction energy -31.5 ± 0.6 kcal/mol
* C[C@H](P)[C@](C)(S)C#CP, activation energy 66.9 ± 0.7 kcal/mol; reaction energy 2.0 ± 0.6 kcal/mol
* C[C@@H](S)[C@@]1(C)P/C1=C/P, activation energy 68.5 ± 0.7 kcal/mol; reaction energy -7.2 ± 0.6 kcal/mol
* C=CC(C)(P)C#CP.S, activation energy 70.2 ± 0.7 kcal/mol; reaction energy 21.5 ± 0.6 kcal/mol
* CC(P)C#CP.CC=S, activation energy 76.6 ± 0.6 kcal/mol; reaction energy 22.2 ± 0.6 kcal/mol
* C.CC(P)(C#CP)C=S, activation energy 91.3 ± 2.1 kcal/mol; reaction energy 19.9 ± 0.6 kcal/mol